Loss of methanol, calculated reaction energy and barrier (gas phase, electronic energies; products apart; closed-shell steps only)

reaction energy, barrier in kcal/mol
COC(C)(C)C(C)=C=O>>C=C(C)C(C)=C=O.CO  15.1 ± 0.4  63.8 ± 0.4
C/C=C(\[C@H](O)CC)[Si@@H](S)CO>>C/C=C(/[SiH]=S)C(O)CC.CO  25.0 ± 0.8  53.3 ± 0.8
C=C[C@](C)(CCl)[C@@H](O)OC>>C=CC(C)(C=O)CCl.CO  13.8 ± 0.7  45.5 ± 0.7
CCC(=N)C(O)NC>>CCC(=N)C=N.CO  21.4 ± 0.6  97.3 ± 0.6
CON(C)C/C(C)=N\O>>C/N=C/C(C)=N\O.CO  -21.4 ± 0.7  55.0 ± 0.7
CCN(C)C(O)CN>>CC/N=C/CN.CO  17.4 ± 0.6  97.9 ± 0.6